Calculated reactions, lowest barriers found (electronic energies, gas phase; reactants and products apart)

reactant: CCN(C(C)O)C(O)(F)F
product: CCN(C(=O)F)C(C)O.F
barrier: 21.6 ± 0.7 kcal/mol
reaction energy: -5.1 ± 0.7 kcal/mol

reactant: CCN(C(C)O)C(O)(F)F
product: CCNC(C)O.O=C(F)F
barrier: 41.0 ± 0.7 kcal/mol
reaction energy: 14.0 ± 0.7 kcal/mol

reactant: CCN(C(C)O)C(O)(F)F
product: CC=O.CCNC(O)(F)F
barrier: 48.1 ± 0.7 kcal/mol
reaction energy: 12.4 ± 0.7 kcal/mol

reactant: CCN(C(C)O)C(O)(F)F
product: C=CO.CCNC(O)(F)F
barrier: 74.9 ± 0.7 kcal/mol
reaction energy: 21.7 ± 0.7 kcal/mol

reactant: CCN(C(C)O)C(O)(F)F
product: C=C.CC(O)NC(O)(F)F
barrier: 83.5 ± 0.7 kcal/mol
reaction energy: 21.0 ± 0.7 kcal/mol

reactant: N/C(O)=C\C=C=O
product: NC1(O)C=CC1=O
barrier: 35.8 ± 0.5 kcal/mol
reaction energy: 6.5 ± 0.5 kcal/mol

reactant: N/C(O)=C\C=C=O
product: N=C(O)/C=C\C=O
barrier: 37.8 ± 0.5 kcal/mol
reaction energy: -8.6 ± 0.5 kcal/mol

reactant: N/C(O)=C\C=C=O
product: N=C(O)C1CC1=O
barrier: 41.6 ± 0.5 kcal/mol
reaction energy: 10.2 ± 0.5 kcal/mol

reactant: N/C(O)=C\C=C=O
product: NC(=O)CC=C=O
barrier: 43.0 ± 0.5 kcal/mol
reaction energy: -20.9 ± 0.5 kcal/mol

reactant: C=N/C(N)=N/C.CSC(Br)CBr
product: CSC(Br)CN(C)/C(N)=N\CBr
barrier: 26.4 ± 0.9 kcal/mol
reaction energy: -16.5 ± 0.8 kcal/mol

reactant: C=N/C(N)=N/C.CSC(Br)CBr
product: CN/C(N)=N\C[C@@H](Br)[C@@H](Br)SC
barrier: 35.9 ± 0.8 kcal/mol
reaction energy: -21.9 ± 0.8 kcal/mol

reactant: NC1=CCN1
product: C=CC(=N)N
barrier: 27.2 ± 0.4 kcal/mol
reaction energy: -24.8 ± 0.3 kcal/mol

reactant: NC1=CCN1
product: NC1=[NH+][CH-]C1
barrier: 61.3 ± 0.4 kcal/mol
reaction energy: 36.2 ± 0.4 kcal/mol

reactant: NC1=CCN1
product: [NH-]C1=CC[NH2+]1
barrier: 64.1 ± 0.3 kcal/mol
reaction energy: 28.6 ± 0.3 kcal/mol

reactant: NC1=CCN1
product: NC1=NCC1
barrier: 75.5 ± 0.4 kcal/mol
reaction energy: -14.0 ± 0.3 kcal/mol

reactant: NC1=CCN1
product: C#CN.C=N
barrier: 81.4 ± 0.4 kcal/mol
reaction energy: 32.6 ± 0.3 kcal/mol